Computed reactions and their energies (gas phase, electronic energies; reactants and products apart; closed-shell steps only)

Reactant: CCC=C=CC(C)=N
Product: C#CCCC.CC#N
Reaction energy: +10 ± 1 kcal/mol

Reactant: CCC=C=CC(C)=N
Product: C/C(N)=C/C1=CC1C
Reaction energy: +17 ± 1 kcal/mol

Reactant: CCC=C=CC(C)=N
Product: C#CCCC.C=C=N
Reaction energy: +38 ± 1 kcal/mol

Reactant: CCC=C=CC(C)=N
Product: CCCC1=CC(C)=N1
Reaction energy: +28 ± 1 kcal/mol

Reactant: CCC=C=CC(C)=N
Product: CCC1C=CC(C)=N1
Reaction energy: -29 ± 1 kcal/mol

Reactant: CCC=C=CC(C)=N
Product: C.CCC=C=CC#N
Reaction energy: +8 ± 1 kcal/mol

Reactant: C=C=C=CCO.O=C=CP(O)S
Product: OCC1C#CCO/C1=C\P(O)S
Reaction energy: +9 ± 1 kcal/mol

Reactant: C=C=C=CCO.O=C=CP(O)S
Product: O=C1[C@@H](CO)C#CC[C@H]1P(O)S
Reaction energy: -13 ± 1 kcal/mol

Reactant: C=C=C=CCO.O=C=CP(O)S
Product: O=C1[C@@H](CO)C#CC[C@@H]1P(O)S
Reaction energy: -14 ± 1 kcal/mol

Reactant: C=C=C=CCO.O=C=CP(O)S
Product: O=C1CC#C[C@@H](CO)[C@@H]1P(O)S
Reaction energy: -11 ± 1 kcal/mol

Reactant: C=C=C=CCO.O=C=CP(O)S
Product: C=C/C(=C\CO)OC#CP(O)S
Reaction energy: -8 ± 1 kcal/mol

Reactant: CCC(CO)C(=O)F
Product: CCC1COC1=O.F
Reaction energy: +15 ± 1 kcal/mol

Reactant: CCC(CO)C(=O)F
Product: CC[C@@H]1CO[C@@]1(O)F
Reaction energy: +17 ± 1 kcal/mol

Reactant: CCC(CO)C(=O)F
Product: CC[C@@H]1CO[C@]1(O)F
Reaction energy: +17 ± 1 kcal/mol

Reactant: CCC(CO)C(=O)F
Product: C=C(CC)C(=O)F.O
Reaction energy: +11 ± 1 kcal/mol

Reactant: CCC(CO)C(=O)F
Product: CCC(=C=O)CO.F
Reaction energy: +33 ± 1 kcal/mol

Reactant: CCC(CO)C(=O)F
Product: C=C.OC/C=C(/O)F
Reaction energy: +52 ± 1 kcal/mol

Reactant: CCC(CO)C(=O)F
Product: CC/C(CO)=C(/O)F
Reaction energy: +22 ± 1 kcal/mol

Reactant: CCC(CO)C(=O)F
Product: C=O.CCCC(=O)F
Reaction energy: +20 ± 1 kcal/mol

Reactant: O=C(CBr)C(=O)N=S
Product: O=C(CBr)N1SC1=O
Reaction energy: -17 ± 2 kcal/mol

Reactant: O=C(CBr)C(=O)N=S
Product: O=C(CBr)C12N=S1O2
Reaction energy: -2 ± 2 kcal/mol

Reactant: O=C(CBr)C(=O)N=S
Product: O=C([NH+]=S)/C([O-])=C/Br
Reaction energy: +4 ± 2 kcal/mol

Reactant: C/C=N/C=C\O.C/N=N/C(C)F
Product: C=CN(/C=C\O)N(NC)C(C)F
Reaction energy: +13 ± 1 kcal/mol

Reactant: CC[C@@H]1[C@@H](C)[C@@H]1N
Product: CCC/C(C)=C/N
Reaction energy: -10 ± 1 kcal/mol

Reactant: C=C1OC(N=O)=NS1
Product: C=C([O-])S[N+]#CN=O
Reaction energy: +43 ± 2 kcal/mol

Reactant: C=C1OC(N=O)=NS1
Product: C=C=O.O=NC#[N+][S-]
Reaction energy: +43 ± 1 kcal/mol

Reactant: NC1C=C(CO)C1
Product: C=C(/C=C/N)CO
Reaction energy: -15 ± 1 kcal/mol

Reactant: NC1C=C(CO)C1
Product: N.O/C=C1\C=CC1
Reaction energy: +13 ± 1 kcal/mol

Reactant: NC1C=C(CO)C1
Product: OC[C@@H]1C[C@H]2N[C@@H]12
Reaction energy: +12 ± 1 kcal/mol

Reactant: NC1C=C(CO)C1
Product: C=C1C=C(N)C1.O
Reaction energy: +2 ± 1 kcal/mol

Reactant: NC1C=C(CO)C1
Product: C/C(=C\C=N)CO
Reaction energy: -16 ± 1 kcal/mol